Lowest calculated barriers found (gas phase, no zero-point energy; products apart; closed-shell steps only; from a machine-learned potential)

From CC1(C)[C@H](N)[C@@]1(C)Br
→ CC(C)=C(C)C(N)Br: ΔE = -12 ± 1 kcal/mol, barrier 26 ± 1 kcal/mol
→ Br.C=C1C(N)C1(C)C: ΔE = +32 ± 1 kcal/mol, barrier 59 ± 1 kcal/mol

* * *

From CC1=C=CC(=O)C(C)C1
→ C=C1C[C@H](C)[C@]2(O)C=C12: ΔE = +29 ± 1 kcal/mol, barrier 49 ± 1 kcal/mol
→ CC1=C[C@H](C)[C@@]2(O)C=C12: ΔE = +30 ± 1 kcal/mol, barrier 64 ± 1 kcal/mol
→ C=CC/C(C)=C/C=C=O: ΔE = -12 ± 1 kcal/mol, barrier 64 ± 2 kcal/mol
→ CC1=C=CC(O)=C(C)C1: ΔE = +14 ± 1 kcal/mol, barrier 73 ± 1 kcal/mol

* * *

From C=C1OC(C)=C1C(C)OC
→ C=C=C(C(C)=O)C(C)OC: ΔE = -13 ± 1 kcal/mol, barrier 28 ± 1 kcal/mol
→ C=C1OC(C)/C1=C\C.C=O: ΔE = +7 ± 1 kcal/mol, barrier 48 ± 1 kcal/mol

* * *

From CCC[S+](N)C1=C(Br)S[CH-]1
→ CCC[S+](N)/C(=[C-]/Br)C=S: ΔE = +7 ± 1 kcal/mol, barrier 36 ± 2 kcal/mol
→ C#CC(=S)Br.CCCSN: ΔE = -16 ± 1 kcal/mol, barrier 38 ± 2 kcal/mol

* * *

From [BH3-]O/C(OC)=[O+]\C
→ BOC(OC)OC: ΔE = -19 ± 1 kcal/mol, barrier 13 ± 1 kcal/mol
→ BOC(=O)OC.C: ΔE = -38 ± 1 kcal/mol, barrier 49 ± 1 kcal/mol
→ [BH3-][OH+]C1(OC)CO1: ΔE = +38 ± 1 kcal/mol, barrier 98 ± 1 kcal/mol

* * *

From C=C1CC1(C)C1(C)CC1
→ C=CCC(=C)C1(C)CC1: ΔE = -13 ± 1 kcal/mol, barrier 66 ± 1 kcal/mol
→ C=C1CCC(C)=C(C)C1: ΔE = -45 ± 1 kcal/mol, barrier 67 ± 2 kcal/mol
→ C=C[C@H](C)[C@]1(C)CC1=C: ΔE = -4 ± 1 kcal/mol, barrier 69 ± 1 kcal/mol
→ C=C=CC(C)C1(C)CC1: ΔE = -4 ± 1 kcal/mol, barrier 71 ± 1 kcal/mol
→ C=C/C=C(/C)C1(C)CC1: ΔE = -19 ± 1 kcal/mol, barrier 82 ± 1 kcal/mol